Calculated barriers (gas phase, electronic energies; relative to separate molecules; closed-shell steps only; ±0.7 kcal/mol)

product, barrier (kcal/mol)

From C1=CCC=C1.NCN=C=O
NC/N=C1\O[C@H]2C=C[C@@H]1C2	29.0
NCN1C(=O)[C@H]2C=C[C@@H]1C2	32.8
N/C=N\C(=O)C1CC=CC1	34.7
N/C=N\C(=O)C1C=CCC1	36.7
O=C=NCNC1CC=CC1	53.0
From C1=CCC=C1.C[Si](C)(C)CN=C=O
C[Si](C)(C)C/N=C(/O)C1C=C=CC1	101.9